Calculated barriers (electronic energies, gas phase; relative to separate molecules; ±0.9 kcal/mol)

From CC1B(N)C1=O.O=C=C1CC1P
- CC=C=O.NB1CC(=C=O)C1P: barrier 27.2 kcal/mol